Lowest calculated barriers found (gas phase, no zero-point energy; products apart; closed-shell steps only; machine-learned potential)

reaction, reaction energy, barrier (kJ/mol)
C1C[C@@H]([C@H]2CO2)N=N1>>CC(=O)C1CCN=N1  -121 ± 2  256 ± 9
C1C[C@@H]([C@H]2CO2)N=N1>>C1=NN=CC1.C1CO1  81 ± 2  316 ± 2
O=C(O)C1CCN=N1>>O=C([O-])C1CCN=[NH+]1  116 ± 2  120 ± 2
O=C(O)C1CCN=N1>>C1=NNCC1.O=C=O  -32 ± 2  204 ± 2
O=C(O)C1CCN=N1>>OC1(O)C2CC=NN21  140 ± 2  238 ± 2
O=C(O)C1CCN=N1>>C1=NN=CC1.O=CO  82 ± 2  278 ± 2
O=C(O)C1CCN=N1>>OC(O)=C1CCN=N1  63 ± 2  294 ± 2
O=C(O)CC1CCN=N1>>O=C(O)C[C-]1CCN=[NH+]1  91 ± 3  286 ± 3
O=C(O)CC1CCN=N1>>OC(O)=CC1CCN=N1  94 ± 3  312 ± 3
O=C(O)CC1CCN=N1>>CC1CCN=N1.O=C=O  -21 ± 3  323 ± 3
O=C(O)CC1CCN=N1>>O.O=C=CC1CCN=N1  164 ± 3  333 ± 3
O=C(O)CC1CCN=N1>>O=C(O)[C@@H]1[C@H]2CCNN21  102 ± 3  391 ± 9
Cc1ccc(C2CCN=N2)cc1>>Cc1ccc(C2CC=[NH+][N-]2)cc1  94 ± 4  281 ± 4
CC(C)C1CCN=N1>>CC(C)C1=NN=CC1.[H][H]  107 ± 2  258 ± 2
CC(C)C1CCN=N1>>C1=NNCC1.C=CC  107 ± 2  262 ± 2
CC(C)C1CCN=N1>>CC(C)C1=[NH+][N-]CC1  97 ± 2  279 ± 2
CC(C)C1CCN=N1>>CC(C)[C-]1CCN=[NH+]1  97 ± 2  281 ± 2
CC(C)C1CCN=N1>>CC(C)C1CC=[NH+][N-]1  94 ± 2  283 ± 2
CC(C)C1CCN=N1>>C1=NN=CC1.CCC  76 ± 2  315 ± 2
FC(F)C1CCN=N1>>C=CC(F)F.C=[N+]=[N-]  162 ± 2  219 ± 2
FC(F)C1CCN=N1>>C=C.N#[N+][CH-]C(F)F  173 ± 2  230 ± 3
FC(F)C1CCN=N1>>FC(F)C1CC=[NH+][N-]1  86 ± 2  276 ± 2
FC(F)C1CCN=N1>>FC(F)C1=NN=CC1.[H][H]  120 ± 2  280 ± 2
FC(F)C1CCN=N1>>F.F/C=C1\CCN=N1  78 ± 2  290 ± 2
FC(F)C1CCN=N1>>F[C@@H]1CCN=N[C@H]1F  52 ± 2  345 ± 3
FC(F)C1CCN=N1>>C1=NN=CC1.FCF  85 ± 2  353 ± 2
[SiH3]C1CCN=N1>>[SiH3][N+]1=NCC[CH-]1  48 ± 2  139 ± 2
[SiH3]C1CCN=N1>>C1=NN=CC1.[SiH4]  90 ± 2  235 ± 2
[SiH3]C1CCN=N1>>[H][H].[SiH3]C1=NN=CC1  111 ± 2  260 ± 2
[SiH3]C1CCN=N1>>[SiH3][C-]1CCN=[NH+]1  67 ± 2  261 ± 2
[SiH3]C1CCN=N1>>C1CC2[SiH2]N2N1  81 ± 2  261 ± 2
CSC1CCN=N1>>C1=NNCC1.C=S  108 ± 2  188 ± 2
CSC1CCN=N1>>C1=NN=CC1.CS  66 ± 2  204 ± 2
CSC1CCN=N1>>C/[S+]=C/N=[N-].C=C  188 ± 2  214 ± 2
CSC1CCN=N1>>CSC1=NN=CC1.[H][H]  93 ± 2  256 ± 2
CSC1CCN=N1>>C[N+]1=NCCC1[S-]  90 ± 2  266 ± 2